Addition, calculated (electronic energies, gas phase; relative to separate molecules; closed-shell steps only; from a machine-learned potential, ±0.8 kcal/mol)

(reaction energy; kcal/mol)
N=CC1(Cl)CS1.NC1=C(CO)N1 → N[C@@H]([C@@]1(Cl)CS1)[C@]1(N)N=C1CO: -54.7
CC(=S)C=O.CC(Br)C1C=C1 → C[C@H](Br)C1=C[C@H]1S[C@@H](C)C=O: -22.9
CS/C(C)=N\N.O=C(F)ON1NO1 → CS[C@@](C)(N=N)[C@](O)(F)ON1NO1: +6.0
CC1=C(O)C1F.N=C(S)/C=C/N → N/C(S)=C\[C@@H](N)CC1=C(O)[C@H]1F: -13.8
O=CCC(O)O.O[C@@]12C[C@@]1(Br)P2 → OC(O)CCOP1[C@]2(O)C[C@@]12Br: -27.7
C1OOP2OC12.C=C(S)C(N)=O → N/C(O)=C(\S)CC12COOP1O2: -11.4